Computed reactions and their energies (gas phase, electronic energies; reactants and products apart; ±0.7 kcal/mol)

Start: CCC(C)(SS)B(C)C

| product | reaction energy (kcal/mol) |
|---|---|
| CB(C)S.CCC(C)=S | +0.4 |
| C/C=C(/C)SS.CBC | +32.6 |


Start: CNC(C)C#CSCO

| product | reaction energy (kcal/mol) |
|---|---|
| C=O.CNC(C)C=C=S | +5.6 |
| C=O.CNC(C)C#CS | +20.1 |
| C=CC#CSCO.CN | +18.2 |


Start: C/C=C1\OB1O.CC(Br)CCl

| product | reaction energy (kcal/mol) |
|---|---|
| C/C=C(\OB(O)Br)C(C)CCl | -69.0 |


Start: CCC(N)N.O=C1NC(O)O1

| product | reaction energy (kcal/mol) |
|---|---|
| CCC(N)N.NC(=O)OC=O | -13.6 |


Start: C[C@@H]1CCO[C@@H](N)O[C@H]1F

| product | reaction energy (kcal/mol) |
|---|---|
| C[C@H](CCOC=N)[C@@H](O)F | +3.9 |
| C[C@H](CCO)[C@H](F)OC=N | +8.0 |


Start: C[C@@H]1NCN[C@@]1(N)C=O

| product | reaction energy (kcal/mol) |
|---|---|
| CC(NCN)C(=N)C=O | +9.6 |
| C=N[C@@](N)(C=O)[C@H](C)N | +8.0 |
| C=NC(C)C(N)(N)C=O | +9.0 |


Start: FB(F)F.c1ccncc1

| product | reaction energy (kcal/mol) |
|---|---|
| F.FB(F)c1cccnc1 | +27.3 |
| F.FB(F)c1ccccn1 | +30.3 |
| F[B-](F)(F)C1=CC=[N+]=CC1 | +50.4 |


Start: B.FC(F)c1ccccn1

| product | reaction energy (kcal/mol) |
|---|---|
| BC1(C(F)F)CC=CC=N1 | -1.4 |
| BC1C=C(C(F)F)N=CC1 | -0.2 |
| B[C@@H]1C=C[C@@H](C(F)F)N=C1 | -1.2 |
| BC1C=CCC(C(F)F)=N1 | -4.3 |
| BF.FCc1ccccn1 | -48.0 |